Isomers by computed energy, kcal/mol (gas phase, electronic energies; best shapes found; ±0.6 kcal/mol)

CO[C@]1(N)C[C@@H](Cl)[C@](C)(Cl)O1 < COC(=N)C[C@@H](Cl)[C@@](C)(O)Cl < C=C(Cl)[C@H](Cl)C[C@](N)(O)OC
0.0, 2.4, 17.4

N[C@]1(Cl)S[C@]1(O)N=O < ON1NC(=S)C1(O)Cl < O=C1N(O)NC1(S)Cl < O=C1SC1(Cl)NNO < ON1N[C@]2(Cl)S[C@]12O < ON1[NH+]=C(Cl)C1(O)[S-]
0.0, 6.1, 7.4, 10.9, 26.7, 30.7